Calculated reactions, lowest barriers found (gas phase, electronic energies; products apart; machine-learned potential, ±3 kJ/mol)

reactant: CP(C)CC(=O)O/N=C/B(O)O
product: CP(C)CC(=O)O.N#CB(O)O
reaction energy: -152 kJ/mol
barrier: 137 kJ/mol

reactant: CP(C)CC(=O)O/N=C/B(O)O
product: C#N.CP(C)CC(=O)OB(O)O
reaction energy: -217 kJ/mol
barrier: 231 kJ/mol

reactant: CP(C)CC(=O)O/N=C/B(O)O
product: C=C(O)O/N=C/B(O)O.C=PC
reaction energy: 236 kJ/mol
barrier: 244 kJ/mol

reactant: CP(C)CC(=O)O/N=C/B(O)O
product: CP(C)/C=C(\O)O/N=C/B(O)O
reaction energy: 106 kJ/mol
barrier: 302 kJ/mol


reactant: CN(C)CC(=O)O/N=C/S
product: CN(C)CC(=O)ONC=S
reaction energy: -4 kJ/mol
barrier: 140 kJ/mol

reactant: CN(C)CC(=O)O/N=C/S
product: CN(C)CC(=O)O.N#CS
reaction energy: -134 kJ/mol
barrier: 149 kJ/mol

reactant: CN(C)CC(=O)O/N=C/S
product: CN(C)C=C=O.O=NCS
reaction energy: 231 kJ/mol
barrier: 346 kJ/mol


reactant: CC1=CC1/C=C\Br
product: C=C=C/C=C\CBr
reaction energy: -77 kJ/mol
barrier: 158 kJ/mol

reactant: CC1=CC1/C=C\Br
product: C=C=C/C=C/CBr
reaction energy: -82 kJ/mol
barrier: 194 kJ/mol

reactant: CC1=CC1/C=C\Br
product: CC1=C2[C@@H]1[C@@H]2CBr
reaction energy: 92 kJ/mol
barrier: 368 kJ/mol